Computed reactant, transition state and product (gas phase, no zero-point energy; from a machine-learned potential, ±0.03 eV)

N=NC1(C#CN)CCC1 → N#N.NC=C=C1CCC1 (loss of nitrogen)

Start (Å)
N 0.01 2.52 -0.49
N 0.48 1.49 -0.99
C 0.23 0.17 -0.33
C -0.58 0.24 0.87
C -1.26 0.37 1.87
N -2.01 0.55 2.97
C 1.60 -0.56 -0.27
C 1.32 -1.13 -1.68
C -0.18 -0.82 -1.46
H -0.52 2.29 0.38
H -1.56 0.28 3.83
H -2.95 0.19 2.91
H 1.58 -1.32 0.50
H 2.47 0.09 -0.14
H 1.58 -2.17 -1.85
H 1.75 -0.51 -2.46
H -0.74 -0.38 -2.28
H -0.72 -1.66 -1.04

Saddle point (Å), 0.46 eV above the start
N -0.33 2.24 -0.33
N 0.21 1.33 -0.86
C 0.19 -0.24 -0.16
C -0.60 -0.12 0.98
C -1.21 0.75 1.65
N -1.85 1.18 2.78
C 1.67 -0.64 -0.22
C 1.44 -1.17 -1.65
C -0.08 -1.14 -1.38
H -0.85 1.88 0.66
H -2.18 0.42 3.36
H -2.59 1.84 2.60
H 1.88 -1.44 0.49
H 2.39 0.17 -0.08
H 1.88 -2.13 -1.89
H 1.73 -0.44 -2.40
H -0.73 -0.73 -2.15
H -0.46 -2.11 -1.06

Product (Å), -2.41 eV from the start
N 0.01 3.08 -1.23
N 0.57 2.33 -1.81
C 0.15 -0.50 0.05
C -0.56 0.29 0.80
C -1.22 1.15 1.54
N -1.81 0.88 2.80
C 1.64 -0.82 -0.05
C 1.38 -1.31 -1.49
C -0.15 -1.31 -1.21
H -1.30 2.19 1.23
H -1.90 -0.11 2.98
H -2.69 1.35 2.92
H 1.93 -1.62 0.63
H 2.32 0.02 0.08
H 1.82 -2.27 -1.77
H 1.65 -0.56 -2.23
H -0.80 -0.84 -1.94
H -0.53 -2.31 -0.97

Changing bonds at start, saddle and product (Å; atoms numbered as listed): N1-H10 1.04, 1.17, 2.93; N2-C3 1.50, 1.72, 3.42; C5-H10 2.55, 1.55, 1.08